Calculated relative energies of isomers, kcal/mol (gas phase, electronic energies; best shapes found; ±0.5 kcal/mol)

isomer,energy
N=C/C=C(\F)CF,0.0
C=C(F)/C(F)=C\N,0.8
N/C=C/C(F)=C/F,2.4
NC(F)C#CCF,17.2
NC=C=C(F)CF,19.0